Calculated reactions (gas phase, no zero-point energy; relative to separate molecules; closed-shell steps only; machine-learned potential)

# O=S=O.Oc1ccccc1

| product | barrier (kcal/mol) |
|---|---|
| O=C1C=CC=CC1S(=O)O | 21.7 ± 0.7 |
| O=S(O)Oc1ccccc1 | 28.1 ± 0.7 |
| O=S1OC2C=CC1C(O)=C2 | 38.7 ± 0.8 |
| O=S1OC2C=CC1C=C2O | 43.3 ± 0.8 |
| O=S1OC2C=CC1(O)C=C2 | 43.8 ± 0.8 |
| O=S1OC2(O)C=CC=CC12 | 55.7 ± 2.1 |
| O=[SH]OC1C=CC=CC1=O | 60.4 ± 0.8 |


# CCO[C@@H](C)[C@H]1CC=CCC1

| product | barrier (kcal/mol) |
|---|---|
| C=CCCC(=C)C(C)OCC | 90.4 ± 2.0 |